[1,4] hydrogen shift: 9 computed examples (electronic energies, gas phase; closed-shell steps only)

barrier, reaction energy in kJ/mol
CC(N)(O)P1N=CCC=N1>>CC(N)(O)[PH]1=NC=CC=N1  133 ± 3  +8 ± 3
CC1=CCC(O)(Br)CN1>>CC1=[NH+]CC([O-])(Br)CC1  140 ± 3  +89 ± 3
N=C=C1CC=NN1>>N[C]C1=NN=CC1  182 ± 2  +51 ± 2
CNCC(C)N=C=C=S>>CNCC(C)=[N+]=C=C[S-]  201 ± 9  0 ± 9
C=N/C(CC)=C(\N)CO>>C=NC(CC)C(=[NH2+])C[O-]  212 ± 3  +174 ± 3
BC(C=O)CNSC#CNN>>BC(C=O)CNS/C=[C-]/[NH+]=N  213 ± 3  +79 ± 3
C/C=C1\SCC[SiH2]S1>>CCC1=[S+]CC[SiH-]S1  237 ± 9  +129 ± 2
CCC(C)/C=N\OC>>CC/C(C)=C\[N-][OH+]C  279 ± 2  +275 ± 2
N=c1occn1O>>N=C1OCC=[N+]1[O-]  340 ± 2  +1 ± 2